Calculated reactions (gas phase, electronic energies; relative to the pair in contact; ±1.9 kJ/mol)

CC(C)=[O+]c1ccccc1.O

| product | barrier (kJ/mol) |
|---|---|
| C=C(C)[OH+]c1ccccc1.O | 126 |
| CC(C)=[O+]C1=CC=CCC1O | 337 |